Easiest reactions found, calculated (gas phase, electronic energies; relative to separate molecules; closed-shell steps only; ±0.8 kcal/mol)

From C#CC(=O)OC.C#COCN=O

| product | barrier (kcal/mol) | reaction energy (kcal/mol) | kind |
|---|---|---|---|
| C#CC(=O)O/C(=C\C)OCN=O | 78 | -49 |  |